[R]CC(=O)Cl with phosphaethene: calculated barriers against R (electronic energies, gas phase; relative to separate molecules; lowest routes found; machine-learned potential, ±0.03 eV)

R = dimethylphosphino: C=P.CP(C)CC(=O)Cl → CP(C)CC(=O)CPCl

| R | barrier (eV) | reaction energy (eV) |
|---|---|---|
| oxiranyl | 1.04 | -1.69 |
| acetyl | 1.06 | -1.73 |
| allyl | 1.08 | -1.65 |
| methyl | 1.08 | -1.64 |
| bromo | 1.09 | -1.77 |
| H | 1.09 | -1.64 |
| trifluoromethoxy | 1.10 | -1.76 |
| fluoro | 1.11 | -1.73 |
| 2-hydroxyethyl | 1.11 | -1.59 |
| isopropyl | 1.12 | -1.65 |
| dimethylphosphino | 1.15 | -1.65 |
| silyl | 1.16 | -1.66 |
| trifluoromethyl | 1.22 | -1.71 |